Lowest calculated barriers found (gas phase, electronic energies; products apart; closed-shell steps only; machine-learned potential, ±0.6 kcal/mol)

reaction, reaction energy, barrier (kcal/mol)
C=CC(S)C1=C(Cl)C1>>C[C@@H]1[C@@H](S)[C@]12C=C2Cl  +12.9  52.2
C=CC(S)C1=C(Cl)C1>>C=C[C@@H]1S[C@@]12C[C@H]2Cl  -23.4  58.9
C=CC(S)C1=C(Cl)C1>>C[C@@H]1[C@@H](S)[C@@]12C=C2Cl  +12.5  63.3
C=NO/C(CC)=C(\N)NC=N>>C#N.C=NOC(CC)C(=N)N  +2.2  39.4
C=NO/C(CC)=C(\N)NC=N>>C=NOC(=C=N)CC.N=CN  +33.1  44.0
C=NO/C(CC)=C(\N)NC=N>>C=NO/C(CC)=C(\[NH3+])[N-]C=N  +37.5  49.4
C=NO/C(CC)=C(\N)NC=N>>CCC1(C(=N)NC=N)CNO1  -0.7  58.0
C=NO/C(CC)=C(\N)NC=N>>C.C=NOC(=C)/C(N)=N/C=N  +6.6  64.8
C=NO/C(CC)=C(\N)NC=N>>C=NO[C@@]1(CC)NC=N[C@H]1N  -16.0  75.6
[BH3-]/[O+]=C(C)\C=C\[N+](=O)[O-]>>BO/C(C)=C\C[N+](=O)[O-]  -42.0  12.2
[BH3-]/[O+]=C(C)\C=C\[N+](=O)[O-]>>[BH3-]/[O+]=C(/C)C=C=[N+]([O-])O  +34.4  65.8
CC1(F)C=NN1F>>C/C(F)=C\N=N\F  -22.5  16.1
CC1(F)C=NN1F>>C/C(F)=C/N=N/F  -20.7  25.7
CC1(F)C=NN1F>>C[C@@]1(F)N=N[C@@H]1F  -38.2  44.9
C[C@@]1(Cl)CC[C@H](O)C1>>C[C@@H]1CC[C@H](O)[C@@H]1Cl  +1.9  58.0
C[C@@]1(Cl)CC[C@H](O)C1>>CC1(Cl)C=CCC1.O  +12.6  69.3
C[C@@]1(Cl)CC[C@H](O)C1>>CC(C)(Cl)CCC=O  +5.8  86.2
C[C@@]1(Cl)CC[C@H](O)C1>>CCC(C)(Cl)CC=O  +7.8  86.4
C=C(Br)C1=COC1O>>C=C(Br)/C(C=O)=C\O  -23.4  15.1
C=C(Br)C1=COC1O>>C=C(Br)/C(C=O)=C/O  -27.4  24.6
C=C(Br)C1=COC1O>>O[C@@H]1O[C@H]2CC(Br)=C12  +34.5  55.9